Loss of ammonia: 6 computed examples (electronic energies, gas phase; products apart; closed-shell steps only; machine-learned potential, ±2 kJ/mol)

(reaction energy; kJ/mol)
C/N=C/NC(C)(N)O | C/N=C/NC(C)=O.N | 1
CC(CCCl)N(C)N | C/N=C(/C)CCCl.N | -49
CC(C)SCC(C)(N)O | C=C(O)CSC(C)C.N | 89
C[C@]1(Cl)C[C@@]1(C)N | C=C1CC1(C)Cl.N | 116
CC(C=O)N(C)N | C/N=C(\C)C=O.N | -59
C[C@@H]1C[SiH2]C[C@@]1(C)N | C=C1C[SiH2]CC1C.N | 63